Lowest calculated barriers found (electronic energies, gas phase; reactants and products apart; closed-shell steps only; from a machine-learned potential)

# COCC(=O)C1CS1
→ COCC(=O)/C=C/S: Ea = 216 ± 9 kJ/mol, energy change -1 ± 2 kJ/mol
→ COCC(=O)CC=S: Ea = 224 ± 2 kJ/mol, energy change +8 ± 2 kJ/mol
→ COCC(=O)/C=C\S: Ea = 240 ± 9 kJ/mol, energy change -13 ± 2 kJ/mol
→ C=CSC(=O)COC: Ea = 250 ± 9 kJ/mol, energy change -12 ± 2 kJ/mol
→ C=C(S)C(=O)COC: Ea = 257 ± 9 kJ/mol, energy change +4 ± 2 kJ/mol
→ COC/C(O)=C1\CS1: Ea = 293 ± 2 kJ/mol, energy change +72 ± 2 kJ/mol  ([1,3] hydrogen shift)
→ CO/C=C(\O)C1CS1: Ea = 331 ± 2 kJ/mol, energy change +26 ± 2 kJ/mol  ([1,3] hydrogen shift)

* * *

# C=C=NC(C)(C)OC#CNC
→ C=C(N=C(C)C)C(=C=O)NC: Ea = 75 ± 3 kJ/mol, energy change -193 ± 3 kJ/mol  ([3,3] sigmatropic shift)

* * *

# C/C=C(\O)OC(C)(O)O
→ CC(=O)O.CCC(=O)O: Ea = 80 ± 2 kJ/mol, energy change -117 ± 2 kJ/mol  (loss of acetic acid)
→ CC(=O)O.CC=C(O)O: Ea = 149 ± 2 kJ/mol, energy change -6 ± 2 kJ/mol  (loss of acetic acid)
→ C=C(O)O.CCC(=O)O: Ea = 166 ± 2 kJ/mol, energy change -5 ± 2 kJ/mol
→ CC(O)(O)O.CC=C=O: Ea = 193 ± 2 kJ/mol, energy change +60 ± 2 kJ/mol

* * *

# FN(F)C(OCl)=C1CCC1
→ Cl.O=C(C1=CCC1)N(F)F: Ea = 66 ± 9 kJ/mol, energy change -164 ± 3 kJ/mol  (loss of hydrogen chloride)
→ F/N=C(\OCl)C1(F)CCC1: Ea = 146 ± 3 kJ/mol, energy change -212 ± 3 kJ/mol  ([1,3] shift of a group)
→ F.F/N=C(\OCl)C1=CCC1: Ea = 149 ± 3 kJ/mol, energy change -146 ± 3 kJ/mol  (loss of hydrogen fluoride)

* * *

# C=N[C@H]1S[C@@H]1C.SC1C=CN1
→ C[C@H]1S/C1=N\C[C@@H]1C[C@@H](S)N1: Ea = 128 ± 3 kJ/mol, energy change -127 ± 3 kJ/mol  (addition)
→ C[C@H]1S[C@@H]1NC[C@@H]1C=C(S)N1: Ea = 134 ± 3 kJ/mol, energy change -103 ± 3 kJ/mol  (addition)

* * *

# N#CC(C#N)=C1NN1
→ N#CC(C#N)=C1[N-][NH2+]1: Ea = 169 ± 2 kJ/mol, energy change +33 ± 2 kJ/mol  ([1,2] hydrogen shift)
→ N#CC1=C=NNC1=N: Ea = 197 ± 2 kJ/mol, energy change +88 ± 9 kJ/mol  ([1,5] shift of a group)
→ N#CC(=C=N)C1=NN1: Ea = 236 ± 2 kJ/mol, energy change +89 ± 2 kJ/mol  ([1,5] hydrogen shift)
→ N#CC1(C#N)C2NN21: Ea = 303 ± 2 kJ/mol, energy change +86 ± 2 kJ/mol